Computed reactant, transition state and product (gas phase, electronic energies; from a machine-learned potential, ±3 kJ/mol)

CC1=C2CC(NS1)O2 → CC(=S)C(=O)CC=N

15
reactant, positions in Å
C -0.01 1.52 1.58
C -0.72 0.40 0.87
C -0.75 0.36 -0.50
C -0.98 -0.83 -1.38
C 0.54 -0.82 -1.28
N 0.93 -1.44 -0.05
S -0.28 -1.26 1.24
O 0.42 0.73 -1.19
H 1.06 1.49 1.36
H -0.40 2.48 1.24
H -0.15 1.45 2.65
H -1.52 -1.70 -1.01
H -1.30 -0.51 -2.37
H 1.20 -1.06 -2.11
H 1.82 -1.09 0.27

15
transition state, 3 kJ/mol above the reactant
C -0.02 1.52 1.57
C -0.73 0.40 0.87
C -0.74 0.37 -0.50
C -0.97 -0.84 -1.37
C 0.54 -0.89 -1.26
N 0.93 -1.44 -0.06
S -0.29 -1.25 1.25
O 0.35 0.84 -1.20
H 1.06 1.49 1.38
H -0.39 2.48 1.22
H -0.18 1.47 2.65
H -1.52 -1.69 -1.00
H -1.28 -0.53 -2.37
H 1.23 -1.02 -2.09
H 1.87 -1.21 0.23

15
product, -272 kJ/mol relative to the reactant
C -1.00 1.87 1.68
C -1.05 0.50 1.08
C -0.06 0.28 -0.05
C 0.10 -1.11 -0.62
C 1.13 -1.18 -1.71
N 1.99 -2.12 -1.71
S -2.05 -0.68 1.55
O 0.57 1.23 -0.47
H 0.01 2.09 2.00
H -1.26 2.60 0.92
H -1.70 1.94 2.51
H 0.37 -1.80 0.18
H -0.87 -1.43 -1.00
H 1.07 -0.42 -2.49
H 2.59 -2.05 -2.53

Bond lengths, start to saddle to product (Å; atoms in order): C5–O8 1.55, 1.73, 2.77; N6–S7 1.78, 1.79, 5.39


CC[C@]1(C)C[C@@H](N)[C@H]1O → CC[C@H](C)C[C@@H](N)C=O

24
reactant, positions in Å
C 1.12 0.43 2.53
C 1.43 0.02 1.10
C 0.27 0.18 0.13
C -0.20 1.62 0.02
C -0.90 -0.82 0.33
C -0.84 -1.22 -1.16
N -1.84 -0.52 -1.95
C 0.52 -0.49 -1.25
O 0.72 0.32 -2.38
H 0.24 -0.09 2.90
H 0.93 1.50 2.62
H 1.95 0.19 3.20
H 1.74 -1.03 1.09
H 2.28 0.60 0.73
H 0.62 2.26 -0.31
H -0.55 1.98 0.99
H -1.02 1.71 -0.69
H -0.64 -1.65 1.00
H -1.85 -0.39 0.66
H -0.81 -2.29 -1.36
H -2.76 -0.65 -1.54
H -1.88 -0.90 -2.89
H 1.36 -1.18 -1.20
H -0.13 0.74 -2.55

24
transition state, 321 kJ/mol above the reactant
C 1.20 0.72 2.39
C 1.47 0.26 0.95
C 0.22 0.25 0.09
C -0.38 1.64 -0.14
C -0.83 -0.82 0.42
C -0.99 -1.37 -1.01
N -1.99 -0.65 -1.78
C 0.40 -0.87 -1.41
O 0.62 -0.21 -2.57
H 0.43 0.10 2.85
H 0.87 1.75 2.42
H 2.10 0.64 2.99
H 1.89 -0.74 0.97
H 2.22 0.91 0.50
H 0.37 2.35 -0.49
H -0.78 2.01 0.81
H -1.19 1.59 -0.85
H -0.42 -1.57 1.09
H -1.76 -0.42 0.84
H -1.08 -2.45 -1.08
H -2.82 -1.21 -1.91
H -1.60 -0.44 -2.69
H 1.21 -1.52 -1.04
H 0.60 0.36 -1.35

24
product, -26 kJ/mol relative to the reactant
C 0.89 0.59 2.58
C 1.45 0.59 1.16
C 0.38 0.56 0.06
C -0.50 1.80 0.09
C -0.44 -0.74 0.13
C -0.86 -1.29 -1.23
N -1.66 -0.38 -2.01
C 0.37 -1.68 -2.02
O 0.51 -1.47 -3.20
H 0.27 -0.28 2.77
H 0.29 1.48 2.78
H 1.71 0.58 3.31
H 2.11 -0.27 1.04
H 2.06 1.48 1.02
H 0.12 2.71 0.06
H -1.10 1.84 1.00
H -1.17 1.81 -0.76
H 0.13 -1.52 0.64
H -1.34 -0.58 0.73
H -1.36 -2.26 -1.05
H -2.64 -0.47 -1.80
H -1.53 -0.56 -3.00
H 1.15 -2.21 -1.44
H 0.92 0.56 -0.89

Changing bonds at start, saddle and product (Å; atoms numbered as listed): C3–C8 1.56, 1.89, 3.06; O9–H24 0.96, 1.34, 3.10; C3–H24 2.77, 1.50, 1.10


CC1CNC=NO1 → CC(=O)CNC=N

15
reactant, positions in Å
C -0.98 -0.80 -1.62
C -0.46 0.09 -0.52
C 0.01 -0.70 0.70
N 0.72 0.22 1.57
C 1.14 1.42 1.06
N 1.16 1.78 -0.17
O 0.64 0.81 -1.06
H -0.20 -1.47 -1.96
H -1.82 -1.39 -1.26
H -1.31 -0.20 -2.46
H -1.22 0.81 -0.20
H -0.84 -1.13 1.22
H 0.67 -1.50 0.37
H 0.55 0.18 2.55
H 1.53 2.13 1.77

15
transition state, 243 kJ/mol above the reactant
C -0.78 -1.08 -1.70
C -0.31 0.05 -0.77
C -0.08 -0.50 0.64
N 0.81 0.33 1.44
C 0.79 1.70 1.43
N 0.26 2.47 0.59
O 0.83 0.55 -1.35
H 0.01 -1.82 -1.81
H -1.65 -1.56 -1.25
H -1.05 -0.69 -2.67
H -1.08 0.82 -0.76
H -1.06 -0.61 1.12
H 0.38 -1.48 0.57
H 1.14 -0.09 2.29
H 1.36 2.15 2.25

15
product, -128 kJ/mol relative to the reactant
C -0.58 -1.23 -1.81
C 0.31 -0.43 -0.90
C 0.01 -0.55 0.60
N 0.72 0.39 1.42
C 0.35 1.72 1.44
N -0.73 2.25 1.02
O 1.23 0.24 -1.29
H -0.63 -2.27 -1.48
H -1.59 -0.82 -1.78
H -0.20 -1.18 -2.83
H -1.35 1.58 0.57
H -1.06 -0.46 0.77
H 0.28 -1.57 0.90
H 1.72 0.24 1.46
H 1.09 2.35 1.92

Bond lengths, start to saddle to product (Å; atoms in order): C2–H11 1.10, 1.09, 3.00; N6–O7 1.42, 2.78, 3.64; N6–H11 2.57, 2.52, 1.02